[1,5] hydrogen shift, calculated barrier and reaction energy (electronic energies, gas phase; closed-shell steps only)

(barrier, reaction energy; kcal/mol)
CC1(C)C=NC=CC1>>CC1(C)C=CC=NC1  42.7 ± 0.6  -0.2 ± 0.6
CNCC(=O)C#CCO>>CNCC(O)=C=C=CO  61.5 ± 0.6  11.7 ± 0.6
C=C=C/C(OC)=C(\N)O>>C=C/C=C(/OC)C(=N)O  27.9 ± 0.6  -18.9 ± 0.6
C/N=C(\C=O)C(C)C>>C=N/C(=C\O)C(C)C  35.0 ± 0.6  0.8 ± 0.6
C/N=C(P)\C(C)=C\N>>C=N/C(P)=C(/C)CN  36.8 ± 0.6  7.2 ± 0.6
C=CN1C(N)=CC1Br>>C/C=[N+]1\C([NH-])=CC1Br  38.3 ± 0.6  13.1 ± 0.6
CC1O[SiH2]N=CC1=O>>CC1O[SiH]=NC=C1O  75.5 ± 2.1  28.0 ± 0.6
C=C1C/C1=C(\C)N>>CC(=N)C1=C(C)C1  38.5 ± 0.5  -0.4 ± 0.5
CC1=NN/C(=C(/C)O)C1>>C=C1CC(C(C)O)=[NH+][N-]1  93.8 ± 0.6  25.6 ± 0.6
C/N=C(\SC)C(=N)/C=N\O>>C/N=C(SC)/C(N)=C/N=O  40.7 ± 0.7  5.3 ± 0.7